Ring closure (ring of 4), calculated barrier and reaction energy (gas phase, electronic energies; closed-shell steps only)

barrier, reaction energy in kcal/mol
C#CC1(C(=C)C=C)OC1=S>>C#CC1(C2=CCC2)OC1=S  44.5 ± 0.7  7.2 ± 0.7
C=C1C=C=CC(C)=CC1>>C=C1C=C2C=C(C)C2C1  32.1 ± 0.4  -2.4 ± 0.4
C=c1oc(C)c(N)c1=C>>CC1=C(N)C2=C(CC2)O1  54.4 ± 0.6  22.6 ± 0.6
C=C(C)/N=C(\C)C(=O)F>>CC1=NC(C)(C(=O)F)C1  40.5 ± 0.6  -0.1 ± 0.6
C=C/C(C)=C\CCC>>CCCC1CC=C1C  49.1 ± 0.3  8.6 ± 0.3
C=N/C(C)=C(\C)C=O>>CC1=NCC1(C)C=O  41.4 ± 0.6  2.8 ± 0.6
C=C(Br)C(=C)NCC>>CCNC1=C(Br)CC1  40.3 ± 0.6  4.4 ± 0.6
C/C=C/C(=O)CCCl>>CC1C=C(CCCl)O1  51.5 ± 0.6  25.6 ± 0.6
C=C/C=C\NN=C>>C=NNC1C=CC1  55.3 ± 0.5  14.1 ± 0.5
C=C1N[SiH2]C/C1=C(\C)F>>CC1(F)CC2=C1C[SiH2]N2  52.7 ± 0.6  12.8 ± 0.6